Calculated reactions and barriers (gas phase, electronic energies; products apart; closed-shell steps only; ±1.9 kJ/mol)

C[C@H]1[C@@H]2CC[C@@:2]1([O:1]C)[CH2:3]CC2 → C[C@H]1[C@@H]2CC[C:2]1=[CH:3]CC2.C[OH:1] (loss of methanol): broken O1–C2, C3–H4; formed O1–H4; ΔE = +210 kJ/mol, barrier 374 kJ/mol

CO[C@@:1]12[C@@H](C)[C@@H](CC[CH2:2]1)C[CH2:3]2 → CO[C:1]1=[CH:2]CC[C@@H](C[CH3:3])[C@@H]1C (rearrangement): broken C1–C3, C2–H4; formed C3–H4; ΔE = +39 kJ/mol, barrier 481 kJ/mol

CO[C@]12CC[CH2:1][C@H:2]([C@@H]1C)[CH2:3]C2 → CO[C@]1(C[CH3:3])CC[CH:1]=[CH:2][C@@H]1C (rearrangement): broken C1–H4, C2–C3; formed C3–H4; ΔE = +54 kJ/mol, barrier 487 kJ/mol